Calculated reactions, lowest barriers found (gas phase, no zero-point energy; products apart; from a machine-learned potential)

COC(=O)BCc1ccc(Cl)cc1
→ COBCc1ccc(Cl)cc1.[C-]#[O+]: barrier 55 ± 4 kJ/mol, energy change -90 ± 4 kJ/mol  (loss of carbon monoxide)


C=C(C)CBOC(C)=O
→ CC1=CBOC(C)(O)C1: barrier 215 ± 3 kJ/mol, energy change -32 ± 3 kJ/mol
→ C=C1CBOC(C)OC1: barrier 253 ± 3 kJ/mol, energy change 46 ± 3 kJ/mol
→ C=C(C)CBO.C=C=O: barrier 285 ± 3 kJ/mol, energy change 118 ± 3 kJ/mol  (loss of ketene)
→ C=C(C)CBOC.[C-]#[O+]: barrier 444 ± 3 kJ/mol, energy change 87 ± 3 kJ/mol  (loss of carbon monoxide)


COBCNC(C)=O
→ COBC/N=C(\C)O: barrier 189 ± 2 kJ/mol, energy change 54 ± 2 kJ/mol  ([1,3] hydrogen shift)
→ C=C(O)NCBOC: barrier 278 ± 2 kJ/mol, energy change 112 ± 2 kJ/mol  ([1,3] hydrogen shift)
→ C=C([O-])[NH2+]CBOC: barrier 315 ± 2 kJ/mol, energy change 170 ± 2 kJ/mol  ([1,3] hydrogen shift)
→ C=C=O.COBCN: barrier 315 ± 2 kJ/mol, energy change 177 ± 2 kJ/mol  (loss of ketene)
→ C.COBCN=C=O: barrier 359 ± 2 kJ/mol, energy change 66 ± 2 kJ/mol  (loss of methane)


CBCCO
→ C=C.CBO: barrier 81 ± 2 kJ/mol, energy change -83 ± 1 kJ/mol  (loss of ethylene)
→ BC.C=CO: barrier 104 ± 2 kJ/mol, energy change 126 ± 1 kJ/mol
→ CB1CCO1.[H][H]: barrier 139 ± 2 kJ/mol, energy change -33 ± 2 kJ/mol  (loss of hydrogen)
→ C=CBC.O: barrier 222 ± 2 kJ/mol, energy change 36 ± 1 kJ/mol  (loss of water)
→ CBOCC: barrier 243 ± 1 kJ/mol, energy change -152 ± 1 kJ/mol